Easiest reactions found, calculated (gas phase, electronic energies; relative to separate molecules; products apart, ions in contact; closed-shell steps only; machine-learned potential)

Reactant: C=C/C=N/N(C)S
Product: C=CC(S)/N=N/C
Barrier: 1.82 ± 0.02 eV
Reaction energy: -0.31 ± 0.02 eV

Reactant: C=C/C=N/N(C)S
Product: C=CC=[N+]=NC.[SH-]
Barrier: 1.95 ± 0.09 eV
Reaction energy: +1.90 ± 0.09 eV

Reactant: C=C=CC=C=S
Product: C=C1C=CC1=S
Barrier: 1.15 ± 0.02 eV
Reaction energy: -0.44 ± 0.02 eV

Reactant: C=C=CC=C=S
Product: C#CCSC#C
Barrier: 1.85 ± 0.02 eV
Reaction energy: +0.94 ± 0.02 eV

Reactant: C=C=CC=C=S
Product: C#C/C=C\C=S
Barrier: 2.07 ± 0.02 eV
Reaction energy: -0.16 ± 0.02 eV

Reactant: C=C=CC=C=S
Product: C#CC1C=C1S
Barrier: 2.28 ± 0.02 eV
Reaction energy: +1.39 ± 0.02 eV

Reactant: C=C=CC=C=S
Product: C=C=CC#CS
Barrier: 2.45 ± 0.02 eV
Reaction energy: +0.62 ± 0.02 eV

Reactant: CCP(Br)/C(C)=C/C=N
Product: C=C(/C=C\N)P(Br)CC
Barrier: 1.94 ± 0.03 eV
Reaction energy: +0.03 ± 0.03 eV

Reactant: CCP(Br)/C(C)=C/C=N
Product: C/C(CC=N)=P/Br.C=C
Barrier: 2.27 ± 0.03 eV
Reaction energy: +1.30 ± 0.03 eV

Reactant: CCP(Br)/C(C)=C/C=N
Product: Br.C/C=P/C(C)=C/C=N
Barrier: 2.45 ± 0.03 eV
Reaction energy: +1.62 ± 0.03 eV

Reactant: CCP(Br)/C(C)=C/C=N
Product: CCP(Br)C1(C)C=CN1
Barrier: 2.47 ± 0.03 eV
Reaction energy: +0.69 ± 0.03 eV

Reactant: CCP(Br)/C(C)=C/C=N
Product: C/C=C/C=N.C/C=P\Br
Barrier: 3.15 ± 0.03 eV
Reaction energy: +0.98 ± 0.03 eV

Reactant: CCP(Br)/C(C)=C/C=N
Product: Br.CC/P=C(\C)C=C=N
Barrier: 3.16 ± 0.03 eV
Reaction energy: +1.89 ± 0.03 eV

Reactant: CCP(Br)/C(C)=C/C=N
Product: CC1(CC=N)CCP1Br
Barrier: 4.05 ± 0.03 eV
Reaction energy: -0.01 ± 0.03 eV

Reactant: CCP(Br)/C(C)=C/C=N
Product: C#N.C=C(C)P(Br)CC
Barrier: 4.46 ± 0.03 eV
Reaction energy: +0.43 ± 0.03 eV

Reactant: C/C=C/C(C=O)NC
Product: C/C=C/C(C[O-])=[NH+]/C
Barrier: 1.94 ± 0.02 eV
Reaction energy: +1.74 ± 0.02 eV

Reactant: C/C=C/C(C=O)NC
Product: C/C=C/C(C[O-])=[NH+]\C
Barrier: 1.96 ± 0.02 eV
Reaction energy: +1.78 ± 0.03 eV

Reactant: C/C=C/C(C=O)NC
Product: C=N.CC/C=C/C=O
Barrier: 2.33 ± 0.03 eV
Reaction energy: +0.58 ± 0.02 eV

Reactant: C/C=C/C(C=O)NC
Product: C/C=C/C=C/O.C=N
Barrier: 2.37 ± 0.02 eV
Reaction energy: +0.89 ± 0.02 eV

Reactant: C/C=C/C(C=O)NC
Product: C/C=C/C(=C\O)NC
Barrier: 3.23 ± 0.02 eV
Reaction energy: +0.16 ± 0.02 eV

Reactant: C/C=C/C(C=O)NC
Product: CC[C@H]1[C@H](C=O)N1C
Barrier: 3.39 ± 0.02 eV
Reaction energy: +0.40 ± 0.02 eV

Reactant: CCC1(C)C=NNC1=S
Product: CCC1(C)C=NN=C1S
Barrier: 1.98 ± 0.03 eV
Reaction energy: +0.61 ± 0.03 eV

Reactant: CCC1(C)C=NNC1=S
Product: C=C.Cc1c[nH][nH]c1=S
Barrier: 2.46 ± 0.03 eV
Reaction energy: +1.31 ± 0.03 eV

Reactant: CCC1(C)C=NNC1=S
Product: CCC1(C)C=[NH+]N=C1[S-]
Barrier: 3.15 ± 0.03 eV
Reaction energy: +0.97 ± 0.03 eV

Reactant: O=C1ONC2C(Br)=C12
Product: N=CC#CBr.O=C=O
Barrier: 0.90 ± 0.03 eV
Reaction energy: -3.01 ± 0.02 eV

Reactant: O=C1ONC2C(Br)=C12
Product: O=C=C1[C@H](Br)[C@H]1N=O
Barrier: 2.23 ± 0.02 eV
Reaction energy: -0.15 ± 0.02 eV

Reactant: O=C(Br)SCO.S/C=N/CCCl
Product: O=C(Br)SCO.S=CNCCCl
Barrier: 0.03 ± 0.04 eV
Reaction energy: -0.40 ± 0.04 eV

Reactant: O=C(Br)SCO.S/C=N/CCCl
Product: OCS[C@](O)(Br)[C@@H](Cl)C/N=C/S
Barrier: 3.78 ± 0.04 eV
Reaction energy: -0.13 ± 0.04 eV

Reactant: CC1(C=O)C=N1.O=c1ccs[nH]1
Product: CC(=C=N)C=O.Oc1ccsn1
Barrier: 1.16 ± 0.09 eV
Reaction energy: -1.12 ± 0.04 eV

Reactant: CC1(C=O)C=N1.O=c1ccs[nH]1
Product: C=NC(C)(C=O)n1sccc1=O
Barrier: 2.47 ± 0.04 eV
Reaction energy: -1.51 ± 0.04 eV

Reactant: CC1(C=O)C=N1.O=c1ccs[nH]1
Product: C[C@]1(C=O)[C@@H]2OC3=C[C@H](SN3)N21
Barrier: 2.95 ± 0.04 eV
Reaction energy: +2.69 ± 0.04 eV

Reactant: CC1=C(N)COCCC1=S
Product: CC1=C(S)CCOCC1=N
Barrier: 3.13 ± 0.03 eV
Reaction energy: +0.25 ± 0.03 eV

Reactant: CC1=C(N)COCCC1=S
Product: COCCC(=S)C(C)=C=N
Barrier: 5.02 ± 0.03 eV
Reaction energy: +1.09 ± 0.03 eV

Reactant: F/C=C/C1CC1.S=C1CC1CBr
Product: F[C@H](CC1CC1)SC1=C[C@H]1CBr
Barrier: 1.65 ± 0.04 eV
Reaction energy: -0.49 ± 0.04 eV

Reactant: F/C=C/C1CC1.S=C1CC1CBr
Product: FC(CC1CC1)SC1=C(CBr)C1
Barrier: 1.67 ± 0.04 eV
Reaction energy: -0.50 ± 0.04 eV

Reactant: F/C=C/C1CC1.S=C1CC1CBr
Product: FC[C@H](SC1=C[C@H]1CBr)C1CC1
Barrier: 2.07 ± 0.04 eV
Reaction energy: -0.45 ± 0.04 eV

Reactant: CNC/C=C\C(=O)SC
Product: C=CCC(=O)SC.C=N
Barrier: 2.37 ± 0.03 eV
Reaction energy: +0.72 ± 0.03 eV

Reactant: CNC/C=C\C(=O)SC
Product: C=S.CNCCC=C=O
Barrier: 2.49 ± 0.03 eV
Reaction energy: +1.73 ± 0.03 eV

Reactant: CNC/C=C\C(=O)SC
Product: C=CC(=O)SC.C=NC
Barrier: 3.41 ± 0.03 eV
Reaction energy: +0.84 ± 0.03 eV

Reactant: CC(/N=C/O)C1=NCCN1
Product: CC(NC=O)C1=NCCN1
Barrier: 1.64 ± 0.03 eV
Reaction energy: -0.56 ± 0.03 eV

Reactant: CC(/N=C/O)C1=NCCN1
Product: CC(/N=C/O)C1=N[CH-]C[NH2+]1
Barrier: 3.23 ± 0.03 eV
Reaction energy: +2.47 ± 0.03 eV